Calculated reactions (gas phase, electronic energies; reactants and products apart; closed-shell steps only; machine-learned potential)

CCCC(=[O:1])[NH:2]C>>CCC/C([OH:1])=[N:2]\C
broken N2–H3; formed O1–H3
energy change 13.7 ± 0.5 kcal/mol; activation energy 45.7 ± 0.5 kcal/mol

CC[CH2:1]C(NC)=[O:2]>>CC/[CH:1]=C(/NC)[OH:2]
broken C1–H3; formed O2–H3
energy change 25.3 ± 0.5 kcal/mol; activation energy 70.1 ± 0.5 kcal/mol

CCCC(=[O:1])[NH:2][CH3:3]>>CCCC([O:1][CH3:3])=[NH:2]
broken N2–C3; formed O1–C3
energy change 16.5 ± 0.5 kcal/mol; activation energy 73.7 ± 0.5 kcal/mol

CC[CH2:1][C:2](=O)[NH:3]C>>CC[CH:1]=[C:2]=O.C[NH2:3]
broken C1–H4, C2–N3; formed N3–H4
energy change 43.8 ± 0.5 kcal/mol; activation energy 75.2 ± 0.5 kcal/mol

CN[C:2](C[CH2:1]C)=[O:3]>>CN[C@@:2]1([OH:3])C[C@H:1]1C
broken C1–H4; formed C1–C2, O3–H4
energy change 36.8 ± 0.5 kcal/mol; activation energy 83.3 ± 0.5 kcal/mol

CC[CH2:1][C:2](=O)[NH:3]C>>CC[CH3:1].C[N:3]=[C:2]=O
broken C1–C2, N3–H4; formed C1–H4
energy change 18.3 ± 0.5 kcal/mol; activation energy 86.1 ± 0.5 kcal/mol

---

O=C(CC1CC1)[NH:1][CH2:2][CH2:3]C#[CH:4]>>C(=[CH2:3])=[CH2:4].O=C(CC1CC1)[N:1]=[CH2:2]
broken N1–H5, C2–C3; formed C4–H5
energy change 35.3 ± 0.8 kcal/mol; activation energy 60.2 ± 0.8 kcal/mol

C#CCC[NH:3][C:2](=O)[CH2:1]C1CC1>>C#CCC[NH2:3].O=[C:2]=[CH:1]C1CC1
broken C1–H4, C2–N3; formed N3–H4
energy change 44.1 ± 0.8 kcal/mol; activation energy 81.1 ± 0.8 kcal/mol

---

CN1N=C([C:1](F)=[O:2])S1.COCP(C)[NH2:3]>>COCP(C)[NH:3][C:1](F)(C1=NN(C)S1)[OH:2]
broken N3–H4; formed C1–N3, O2–H4
energy change -5.6 ± 1.0 kcal/mol; activation energy 37.8 ± 1.0 kcal/mol

CN1N=[C:1]([C:2](=O)F)S1.COCP(C)[NH2:3]>>CN1N=[CH:1]S1.COCP(C)[NH:3][C:2](=O)F
broken C1–C2, N3–H4; formed C1–H4, C2–N3
energy change -7.9 ± 1.0 kcal/mol; activation energy 65.0 ± 1.0 kcal/mol

---

C[C:2](F)(C=[CH2:1])[S:3][CH2:4]C>>C/[C:2](F)=C/[CH3:1].C[CH:4]=[S:3]
broken C2–S3, C4–H5; formed C1–H5
energy change 19.2 ± 0.6 kcal/mol; activation energy 41.5 ± 0.6 kcal/mol

C[C:2](F)(C=[CH2:1])[S:3][CH2:4]C>>C/[C:2](F)=C\[CH3:1].C[CH:4]=[S:3]
broken C2–S3, C4–H5; formed C1–H5
energy change 20.4 ± 0.6 kcal/mol; activation energy 44.1 ± 0.6 kcal/mol

C=C[C:1](SCC)([CH3:2])[F:3]>>C=C[C:1](SCC)=[CH2:2].[FH:3]
broken C1–F3, C2–H4; formed F3–H4
energy change 12.8 ± 0.6 kcal/mol; activation energy 53.0 ± 0.6 kcal/mol

C=[CH:1][C:2](C)(SCC)[F:3]>>C=[C:1]=[C:2](C)SCC.[FH:3]
broken C1–H4, C2–F3; formed F3–H4
energy change 24.2 ± 0.6 kcal/mol; activation energy 55.5 ± 0.6 kcal/mol

C=CC(C)(F)[S:1][CH2:2][CH3:3]>>C=CC(C)(F)[SH:1].[CH2:2]=[CH2:3]
broken S1–C2, C3–H4; formed S1–H4
energy change 26.2 ± 0.6 kcal/mol; activation energy 80.0 ± 0.6 kcal/mol

CC(F)(SC[CH3:3])[CH:2]=[CH2:1]>>C[C@@]1(F)SC[CH2:3][C@@H:2]1[CH3:1]
broken C3–H4; formed C1–H4, C2–C3
energy change -22.5 ± 0.6 kcal/mol; activation energy 92.5 ± 0.6 kcal/mol

---

C[C@@]1(CO)C[SiH2:3][C@H:1](C)[CH2:2]1>>CC(CO)(C[SiH3:3])/[CH:2]=[CH:1]/C
broken C1–Si3, C2–H4; formed Si3–H4
energy change 21.8 ± 0.6 kcal/mol; activation energy 80.6 ± 0.6 kcal/mol

C[C@H]1C[C@@](C)([CH2:1][OH:2])C[SiH2:3]1>>C[C@H]1CC(C)([CH3:1])C[Si@H:3]1[OH:2]
broken C1–O2, Si3–H4; formed C1–H4, O2–Si3
energy change -43.8 ± 0.6 kcal/mol; activation energy 87.0 ± 0.7 kcal/mol

---

N[CH:1]1C=N[O:2][CH2:3][O:4]1>>N/[CH:1]=C/N=[O:2].[CH2:3]=[O:4]
broken C1–O4, O2–C3
energy change 31.3 ± 0.5 kcal/mol; activation energy 37.8 ± 0.5 kcal/mol

NC1C=[N:1][O:2][CH2:3]O1>>NC(C=[NH:1])O[CH:3]=[O:2]
broken N1–O2, C3–H4; formed N1–H4
energy change -40.6 ± 0.5 kcal/mol; activation energy 53.3 ± 2.1 kcal/mol

C1=NOC[O:3][CH:2]1[NH2:1]>>C(=N/OC[OH:3])/[CH:2]=[NH:1]
broken N1–H4, C2–O3; formed O3–H4
energy change 5.8 ± 0.5 kcal/mol; activation energy 63.1 ± 0.5 kcal/mol

NC1OCO[N:2]=[CH:1]1>>NC1OCO[NH:2][C:1]1
broken C1–H3; formed N2–H3
energy change 34.9 ± 0.5 kcal/mol; activation energy 79.8 ± 0.5 kcal/mol

NC1C=N[O:1][CH2:2]O1>>NC(/C=N\[OH:1])O[CH:2]
broken O1–C2, C2–H3; formed O1–H3
energy change 63.7 ± 0.5 kcal/mol; activation energy 82.8 ± 0.5 kcal/mol